Computed activation energies (gas phase, electronic energies; ±0.7 kcal/mol)

From CCO/C(Br)=N/C(C)=N
1. CCOC1(Br)N=C(C)N1; barrier 33 kcal/mol  (ring closure (ring of 4))
2. C=C.CC(=N)NC(=O)Br; barrier 46 kcal/mol  (loss of ethylene)
3. C=C.CC(=N)/N=C(/O)Br; barrier 65 kcal/mol  (loss of ethylene)
4. C.CCO/C(Br)=N/C#N; barrier 105 kcal/mol  (loss of methane)

* * *

From C=CC(C)(CCl)C(C)=C=O
1. C[C@]12C[C@H](C1=O)[C@]2(C)CCl; barrier 44 kcal/mol
2. C=C1C(=O)[C@H](C)[C@@]1(C)CCl; barrier 52 kcal/mol
3. CC#COC/C=C(/C)CCl; barrier 52 kcal/mol  ([3,3] sigmatropic shift)
4. C=C/C(C)=C\Cl.CC#CO; barrier 66 kcal/mol
5. C=CC(=C)CCl.CC#CO; barrier 67 kcal/mol
6. C=C/C(C)=C/Cl.CC#CO; barrier 69 kcal/mol
7. C=C=C(C)CCl.CC#CO; barrier 79 kcal/mol

* * *

From C=C(C)C(C)(N)OCO
1. C=C(C)C(C)=N.OCO; barrier 45 kcal/mol
2. C=C(C)C(C)(N)O.C=O; barrier 49 kcal/mol  (loss of formaldehyde)
3. C[C@H]1COCO[C@]1(C)N; barrier 76 kcal/mol
4. CC1(C)NC1(C)OCO; barrier 77 kcal/mol
5. C=CC.CC(=N)OCO; barrier 96 kcal/mol  (loss of propene)